Isomers by computed energy, kcal/mol (gas phase, electronic energies; best shapes found; ±0.5 kcal/mol)

NN[C@H]1C=N[C@@H](O)CC1  0.0
N=CC(CCC=O)NN  9.8
NN1[C@H]2N[C@@H](O)CC[C@H]21  11.5

---

C=C=C(F)C(=N)N  0.0
C#CC(F)C(=N)N  2.9
C#CC(F)=C(N)N  5.5
C#C/C(F)=C(/[NH-])[NH3+]  46.0
C#C/C(F)=C(\[NH-])[NH3+]  48.2
NC1=C(F)[C-]=C[NH2+]1  50.5

---

C=C[C@H](NC)C(=O)[C@H](C)N  0.0
C=C/C(NC)=C(\O)C(C)N  2.5
C=C[C@H](NC)[C@]1(O)N[C@H]1C  16.3

---

O=C1CCC(S)C1  0.0
OC1=CCC(S)C1  11.1
CC(S)CC=C=O  20.7
C/C(O)=C\CC=S  25.4
C/C=C(/O)CC=S  26.4

---

C1NC/C(=C2\CCOC2)N1  0.0
C=NC/C(N)=C1\CCOC1  7.5
C=N/C(CN)=C1/CCOC1  10.6

---

C/C(S)=C(/C)CCC#N  0.0
CC(=S)C1(C)CCC1=N  17.1
C/C(S)=C(\C)CC=C=N  26.8